Loss of formaldehyde, calculated reaction energy (gas phase, electronic energies; products apart; closed-shell steps only; from a machine-learned potential)

reaction energy in kcal/mol
C#CN(OCS)SC=O | C=O.O=CSN=C=CS | -40.1 ± 0.6
C=CC(C)(/C=C\C)CO | C=C/C(C)=C\CC.C=O | +13.8 ± 0.4
C#C[C@@](C)(OC)[C@H](O)OC | C=C=C(C)C(O)OC.C=O | +8.2 ± 0.4
C/N=C/C(=C=S)COC | C=C(C=S)/C=N/C.C=O | +7.9 ± 0.6
COC(C)/C(O)=C(/C)F | C/C=C(\O)C(C)F.C=O | +10.2 ± 0.6
C=C=C(/C=N/CNN=C)OC | C=NNC/N=C/C#CC.C=O | +10.8 ± 0.8
CCC(=C=C(Br)CC#N)OC | C=O.CCC#CC(Br)CC#N | +14.4 ± 0.8
CC[B-]1(C2COC2)C[SH+]1 | C=CB(CC)CS.C=O | +8.5 ± 0.6
CC(=C=N)CSC=O | C=O.CC(=C=N)C=S | +28.0 ± 0.6
CNOC(O)(OC)C(C)=O | C=O.CNO/C(O)=C(\C)O | +32.9 ± 0.7
C=CCC1=C(CO)C(C)PO1 | C=CCC1=CC(C)PO1.C=O | +19.7 ± 0.8
C=C1CSCP1OC | C=C1CSCP1.C=O | +30.5 ± 0.6